Computed reactions and their energies (gas phase, no zero-point energy; relative to separate molecules; ±0.8 kcal/mol)

product, reaction energy (kcal/mol)

# CC(Br)N(C)C.O=C1BC(O)O1
CC([BH-](Br)C(O)OC=O)=[N+](C)C	-61.1